[R]NC(=O)NC#CC ([1,3] hydrogen shift): computed barriers against R (electronic energies, gas phase; closed-shell steps only; lowest routes found; ±0.03 eV)

R = dihydroxyboryl: CC#CNC(=O)NB(O)O → CC#C/N=C(\[O-])[NH2+]B(O)O

barrier, eV
CC#CNC(=O)NO → CC#C/N=C(\[O-])[NH2+]O: 1.88
CC#CNC(=O)NCCO → CC#C/N=C(\[O-])[NH2+]CCO: 2.02
CC#CNC(=O)NCC(C)=O → CC#C/N=C(\[O-])[NH2+]CC(C)=O: 2.06
CC#CNC(=O)Nc1cccs1 → CC#C/N=C(\[O-])[NH2+]c1cccs1: 2.06
CC#CNC(=O)NCCl → CC#C/N=C(\[O-])[NH2+]CCl: 2.13
CC#CNC(=O)NB(O)O → CC#C/N=C(\[O-])[NH2+]B(O)O: 2.42